Computed reactions, easiest found (gas phase, no zero-point energy; products apart; machine-learned potential, ±0.03 eV)

product, barrier, reaction energy (eV)

CC1(Br)CCON1
Br.CC1=NOCC1	0.70	0.23  (loss of hydrogen bromide)
CC(=N)CCOBr	2.21	0.24
C[C@@H]1NOC[C@@H]1Br	2.60	0.16
C=CC(C)(Br)NO	3.59	0.43

C=CN(C=S)/C(=C\C)CC
C=C[C@@]1(CC)[C@@H](C)N1C=S	2.24	0.73
C=C/N=C/S.CC=C=CC	3.11	1.91
C=CN1CSC(C)/C1=C/C	3.27	-0.03
C#C.CCC(CC)=NC=S	3.34	1.83  (loss of acetylene)